Computed reactant, transition state and product (electronic energies, gas phase; ±0.5 kcal/mol)

N#CC(O)C(=N)N → N#CC(O)=C(N)N ([1,3] hydrogen shift)

Reactant (Å):
N -2.32 -1.90 0.37
C -1.27 -1.48 0.10
C 0.05 -0.93 -0.24
O 0.95 -1.35 0.77
C -0.03 0.58 -0.35
N -0.05 1.08 -1.52
N -0.12 1.21 0.86
H 0.32 -1.30 -1.23
H 1.84 -1.22 0.43
H -0.13 2.10 -1.50
H 0.19 0.70 1.67
H -0.01 2.21 0.89

Transition state (Å), 53 kcal/mol above it:
N -2.26 -2.01 0.10
C -1.20 -1.52 0.03
C 0.11 -0.93 -0.11
O 1.02 -1.47 0.83
C 0.01 0.55 -0.11
N -0.10 0.87 -1.37
N 0.05 1.33 0.97
H 0.08 -0.38 -1.54
H 1.80 -1.73 0.35
H -0.45 1.77 -1.68
H 0.17 0.89 1.87
H 0.16 2.32 0.91

Product (Å), at -3 kcal/mol:
N -1.62 -2.48 -0.92
C -0.94 -1.75 -0.33
C -0.10 -0.84 0.35
O 0.56 -1.25 1.50
C -0.00 0.46 -0.04
N -0.57 0.95 -1.20
N 0.67 1.39 0.72
H -1.15 0.28 -1.69
H 1.18 -1.94 1.27
H -1.04 1.83 -1.07
H 1.18 0.99 1.49
H 1.21 2.05 0.17

Changing bonds at start, saddle and product (Å; atoms numbered as listed): C3–H8 1.09, 1.54, 2.56; N6–H8 2.43, 1.27, 1.01


C[SiH](C)SC(C)(C)C → C=C(C)C.C[SiH](C)S

Reactant (Å):
C -0.42 -0.98 2.40
Si -1.41 0.24 1.39
C -2.71 -0.67 0.41
S -0.23 1.59 0.24
C 0.96 0.61 -0.79
C 2.15 0.17 0.06
C 0.29 -0.60 -1.43
C 1.43 1.57 -1.87
H 0.35 -0.47 2.98
H 0.06 -1.73 1.78
H -1.09 -1.49 3.09
H -2.09 1.19 2.29
H -3.40 -1.17 1.09
H -3.28 0.02 -0.21
H -2.28 -1.43 -0.25
H 1.84 -0.49 0.87
H 2.87 -0.36 -0.57
H 2.65 1.04 0.50
H 0.01 -1.35 -0.69
H -0.60 -0.31 -1.98
H 0.99 -1.07 -2.13
H 2.18 1.08 -2.50
H 1.88 2.46 -1.43
H 0.60 1.89 -2.50

Transition state (Å), 62 kcal/mol above it:
C -1.22 -0.69 2.73
Si -1.82 0.51 1.43
C -2.77 -0.46 0.13
S -0.13 1.50 0.69
C 1.66 0.22 -1.16
C 2.81 0.22 -0.22
C 0.92 -1.05 -1.37
C 1.32 1.35 -1.92
H -0.66 -0.16 3.50
H -0.54 -1.42 2.28
H -2.04 -1.23 3.21
H -2.78 1.45 2.05
H -3.60 -1.00 0.59
H -3.18 0.20 -0.64
H -2.12 -1.19 -0.36
H 2.62 -0.39 0.65
H 3.67 -0.20 -0.76
H 3.07 1.23 0.09
H 0.80 -1.60 -0.44
H -0.05 -0.87 -1.82
H 1.52 -1.67 -2.05
H 0.77 1.17 -2.84
H 2.03 2.17 -1.94
H 0.46 1.66 -1.11

Product (Å), at 16 kcal/mol:
C -0.89 -0.33 2.36
Si -1.66 1.11 1.46
C -2.44 0.52 -0.13
S -0.22 2.64 1.07
C 1.47 -0.44 -1.19
C 2.57 -0.35 -0.18
C 0.72 -1.74 -1.25
C 1.17 0.58 -2.00
H -0.44 0.00 3.30
H -0.11 -0.79 1.76
H -1.64 -1.09 2.58
H -2.65 1.77 2.32
H -3.19 -0.24 0.07
H -2.92 1.35 -0.65
H -1.68 0.10 -0.79
H 2.18 -0.53 0.83
H 3.32 -1.12 -0.36
H 3.05 0.62 -0.19
H 0.26 -1.97 -0.28
H -0.06 -1.72 -2.01
H 1.41 -2.56 -1.47
H 0.37 0.51 -2.73
H 1.72 1.51 -1.96
H 0.43 1.91 0.14

Changing bonds at start, saddle and product (Å; atoms numbered as listed): S4–C5 1.85, 2.87, 4.17; C8–H24 1.09, 1.23, 2.63; S4–H24 2.87, 1.89, 1.34